Calculated reactions, lowest barriers found (gas phase, no zero-point energy; products apart; machine-learned potential)

reaction, barrier, reaction energy (eV)
C[C@H]1N=C[C@@]12CCO2 >> C/C=N/C=C1\CCO1  1.24 ± 0.02  -0.47 ± 0.02
C[C@H]1N=C[C@@]12CCO2 >> C=C1C=NC1C.C=O  2.61 ± 0.09  0.53 ± 0.02
C[C@H]1N=C[C@@]12CCO2 >> C=C.CC1N=CC1=O  2.75 ± 0.02  0.19 ± 0.02
C[C@H]1N=C[C@@]12CCO2 >> CC1=NC=C1CCO  3.67 ± 0.02  0.89 ± 0.02
C[C@H]1N=C[C@@]12CCO2 >> CC1N=C/C1=C\CO  3.84 ± 0.02  -0.32 ± 0.02
C[Si@H](N)C[C@@H]1NO1 >> C[SiH](N)CNC=O  1.72 ± 0.09  -2.50 ± 0.02